Loss of methanethiol, calculated reaction energy (gas phase, no zero-point energy; products apart; closed-shell steps only; from a machine-learned potential, ±0.6 kcal/mol)

(reaction energy; kcal/mol)
CS[C@@]1(N)CCC[C@@]1(C)O → CC1(O)CCCC1=N.CS: 17.3
CS[C@@]1(Cl)C[C@H]1Cl → CS.ClC1=CC1Cl: 45.0
CSCC(C)C(C)(N)N → C=C(C)C(C)(N)N.CS: 21.5
CCCC(CF)SC → CC/C=C/CF.CS: 22.5
CN[C@@]1(SC)C[C@@H]1C → C/N=C1\CC1C.CS: 30.6
CN[C@@]1(SC)C[C@@H]1C → C/N=C1/CC1C.CS: 31.0